Calculated reaction energies (gas phase, electronic energies; reactants and products apart; closed-shell steps only; machine-learned potential)

reactant: C=CC1=[O+][BH2-]1.FC12CN1N2
product: BC(=O)C=C.C=C(F)N=N
reaction energy: -24.8 ± 0.7 kcal/mol

---

reactant: CC[C@@H]1OCC[C@@](C)(O)O1
product: CCC(O)OCCC(C)=O
reaction energy: +6.8 ± 0.4 kcal/mol

reactant: CC[C@@H]1OCC[C@@](C)(O)O1
product: CCC1OCC=C(C)O1.O
reaction energy: +18.2 ± 0.4 kcal/mol

reactant: CC[C@@H]1OCC[C@@](C)(O)O1
product: C=C(O)CCOC(O)CC
reaction energy: +19.4 ± 0.4 kcal/mol

reactant: CC[C@@H]1OCC[C@@](C)(O)O1
product: C=C[C@@](C)(O)O[C@@H](O)CC
reaction energy: +15.6 ± 0.4 kcal/mol

reactant: CC[C@@H]1OCC[C@@](C)(O)O1
product: CCOC(CC)OC(C)=O
reaction energy: -2.8 ± 0.4 kcal/mol

---

reactant: FCC1=COCC1
product: C=C1CCOC1F
reaction energy: -5.2 ± 0.5 kcal/mol

reactant: FCC1=COCC1
product: O=CC1(CF)CC1
reaction energy: +3.8 ± 0.5 kcal/mol

reactant: FCC1=COCC1
product: C/C=C(\C=O)CF
reaction energy: -2.0 ± 0.5 kcal/mol

reactant: FCC1=COCC1
product: FCC1C=[O+][CH-]C1
reaction energy: +48.3 ± 0.5 kcal/mol

---

reactant: COC#CO[SiH2]C
product: CO/C=[C-]/[O+]=[SiH]\C
reaction energy: +33.0 ± 2.1 kcal/mol

---

reactant: CCN1CCC(C)S1
product: CCNCCC(C)=S
reaction energy: +3.8 ± 0.6 kcal/mol

reactant: CCN1CCC(C)S1
product: C=CC(C)SNCC
reaction energy: +12.2 ± 0.6 kcal/mol

reactant: CCN1CCC(C)S1
product: CCN1CCCCS1
reaction energy: -0.1 ± 0.6 kcal/mol

---

reactant: CC(C)(C)/N=C/CO
product: CC(C)(C)NC1CO1
reaction energy: +16.3 ± 0.6 kcal/mol

reactant: CC(C)(C)/N=C/CO
product: CC(C)(C)N/C=C/O
reaction energy: +7.5 ± 0.6 kcal/mol

reactant: CC(C)(C)/N=C/CO
product: CC(C)(C)N1CC1O
reaction energy: +16.3 ± 0.6 kcal/mol

reactant: CC(C)(C)/N=C/CO
product: C=C=NC(C)(C)C.O
reaction energy: +18.2 ± 0.6 kcal/mol

reactant: CC(C)(C)/N=C/CO
product: C=NC(C)(C)C.C=O
reaction energy: +25.8 ± 0.6 kcal/mol

---

reactant: BCCC(=N)C=O
product: BN=C(C=O)CC
reaction energy: -29.0 ± 0.5 kcal/mol

reactant: BCCC(=N)C=O
product: [BH3-]C1CC(=N)C=[O+]1
reaction energy: +41.9 ± 0.5 kcal/mol

reactant: BCCC(=N)C=O
product: BC=C.N=C=CO
reaction energy: +47.8 ± 0.5 kcal/mol

reactant: BCCC(=N)C=O
product: BCC.N#CC=O
reaction energy: +17.4 ± 0.5 kcal/mol

---

reactant: CCCSS/C(C)=N\N
product: CC(=S)NN.CCC=S
reaction energy: +20.5 ± 0.6 kcal/mol

reactant: CCCSS/C(C)=N\N
product: C=C=NN.CCCSS
reaction energy: +41.8 ± 0.6 kcal/mol